Lowest calculated barriers found (gas phase, no zero-point energy; products apart; ±0.02 eV)

Reactions of CC=C=NC(=O)Cl
  C/C=C(/Cl)N=C=O   reaction energy -0.90 eV   barrier 1.18 eV
  CC#C/N=C(\O)Cl   reaction energy 0.64 eV   barrier 1.68 eV
  CC#CN=C=O.Cl   reaction energy 0.62 eV   barrier 1.80 eV
  CC(C#N)C(=O)Cl   reaction energy -1.13 eV   barrier 2.34 eV
  O/C(Cl)=N\C1=CC1   reaction energy 1.53 eV   barrier 2.35 eV

* * *

Reactions of N=C1CNCC=N1
  N=C1C[NH+]=CC[N-]1   reaction energy 1.60 eV   barrier 1.96 eV
  N#CCNCC=N   reaction energy 0.23 eV   barrier 2.61 eV
  NC1=NC=CNC1   reaction energy -0.37 eV   barrier 2.79 eV
  N=C1C=[NH+]CC[N-]1   reaction energy 1.31 eV   barrier 2.91 eV
  NC12CN1CC=N2   reaction energy 0.64 eV   barrier 2.93 eV
  NC1=CNCC=N1   reaction energy 0.08 eV   barrier 2.97 eV
  CNC/C=N\C#N   reaction energy 0.51 eV   barrier 4.49 eV

* * *

Reactions of C/P(=C/[S-])=[O+]\C#CO
  C/P=C/SC(O)=C=O   reaction energy -1.03 eV   barrier 0.42 eV
  C=PC=S.O=C=CO   reaction energy 0.35 eV   barrier 1.65 eV